Easiest reactions found, calculated (gas phase, electronic energies; products apart; closed-shell steps only)

FCC1=[O+]C[BH-]1Cl
→ FCC1OCB1Cl: activation energy 34 ± 2 kJ/mol, ΔE = -66 ± 2 kJ/mol
→ Cl.F/C=C1/BCO1: activation energy 177 ± 2 kJ/mol, ΔE = 141 ± 2 kJ/mol

N#CC(=S)C1=C2CC21
→ C=C1C=C1C(=S)C#N: activation energy 160 ± 2 kJ/mol, ΔE = -88 ± 2 kJ/mol
→ N#CC(=S)C1=CC=C1: activation energy 204 ± 2 kJ/mol, ΔE = -91 ± 9 kJ/mol
→ N#C/C(S)=C1/C2=CC21: activation energy 213 ± 2 kJ/mol, ΔE = 20 ± 3 kJ/mol
→ N#CC(S)=C1C2=C1C2: activation energy 242 ± 9 kJ/mol, ΔE = 100 ± 3 kJ/mol
→ N=C1S/C1=C1\C2=CC21: activation energy 283 ± 2 kJ/mol, ΔE = 131 ± 2 kJ/mol

CC[C@@]1(C)NC[C@H](N)[C@H]1N
→ C.CCC1=NC[C@H](N)[C@H]1N: activation energy 432 ± 3 kJ/mol, ΔE = 36 ± 3 kJ/mol

NC1(Cl)O[SiH2]CC1=O
→ Cl.N=C1O[SiH2]CC1=O: activation energy 95 ± 2 kJ/mol, ΔE = 56 ± 2 kJ/mol
→ N=C(Cl)C(=O)C[SiH2]O: activation energy 204 ± 2 kJ/mol, ΔE = 10 ± 2 kJ/mol
→ NC1(Cl)O[SiH2]C=C1O: activation energy 307 ± 2 kJ/mol, ΔE = 23 ± 2 kJ/mol
→ C=[SiH]OC(N)(Cl)C=O: activation energy 313 ± 2 kJ/mol, ΔE = 190 ± 2 kJ/mol

C#CCC1=C(C)CPC(C)S1
→ C#CCC(=S)C(=C)C.CC=P: activation energy 186 ± 3 kJ/mol, ΔE = 172 ± 3 kJ/mol
→ C[C@@H]1PC[C@]2(C)C=CC=C2S1: activation energy 297 ± 3 kJ/mol, ΔE = -147 ± 3 kJ/mol
→ C#CC/C(S)=C(\C)[C@@H]1P[C@@H]1C: activation energy 333 ± 3 kJ/mol, ΔE = 79 ± 3 kJ/mol

CC(O)(Cl)C#CC#C[SiH3]
→ CC(=O)C#CC#C[SiH3].Cl: activation energy 139 ± 3 kJ/mol, ΔE = 27 ± 3 kJ/mol
→ C=C(O)C#CC#C[SiH3].Cl: activation energy 176 ± 3 kJ/mol, ΔE = 64 ± 3 kJ/mol
→ CC(O)=C=C(Cl)C#C[SiH3]: activation energy 178 ± 3 kJ/mol, ΔE = 15 ± 3 kJ/mol
→ C=C(Cl)C#CC#C[SiH3].O: activation energy 321 ± 3 kJ/mol, ΔE = 62 ± 3 kJ/mol
→ CC1(Cl)OC1=C=C=C[SiH3]: activation energy 323 ± 3 kJ/mol, ΔE = 95 ± 3 kJ/mol
→ C#CC#C[SiH3].CC(=O)Cl: activation energy 324 ± 3 kJ/mol, ΔE = 26 ± 3 kJ/mol
→ CC(Cl)=C=C=C=C(O)[SiH3]: activation energy 387 ± 3 kJ/mol, ΔE = 55 ± 3 kJ/mol
→ C.O=C(Cl)C#CC#C[SiH3]: activation energy 388 ± 3 kJ/mol, ΔE = 37 ± 3 kJ/mol

C/C(S)=C(/C)C(=O)O
→ C=C(S)C(C)=C(O)O: activation energy 159 ± 2 kJ/mol, ΔE = 101 ± 2 kJ/mol
→ C/C=C(/C)S.O=C=O: activation energy 254 ± 2 kJ/mol, ΔE = -17 ± 2 kJ/mol
→ C=C=C(C)C(=O)O.S: activation energy 355 ± 2 kJ/mol, ΔE = 143 ± 2 kJ/mol

C=CC1COP(O)C1
→ C=CC(CO)CP=O: activation energy 167 ± 2 kJ/mol, ΔE = 118 ± 2 kJ/mol
→ C[C@@H]1OP2C[C@@H]1CO2: activation energy 231 ± 3 kJ/mol, ΔE = -35 ± 2 kJ/mol
→ C[C@@H]1OP2C[C@H]1CO2: activation energy 231 ± 2 kJ/mol, ΔE = -38 ± 2 kJ/mol
→ C=CC(C)COP=O: activation energy 259 ± 2 kJ/mol, ΔE = -3 ± 2 kJ/mol
→ C=CC1C=POC1.O: activation energy 286 ± 2 kJ/mol, ΔE = 165 ± 2 kJ/mol
→ C1CC2COP(C2)O1: activation energy 306 ± 2 kJ/mol, ΔE = -35 ± 2 kJ/mol

N/C(Cl)=C(\C(=O)O)N(N)P
→ N=C(Cl)C(=C(O)O)N(N)P: activation energy 58 ± 3 kJ/mol, ΔE = 55 ± 3 kJ/mol
→ Cl.N=C=C(C(=O)O)N(N)P: activation energy 240 ± 3 kJ/mol, ΔE = 137 ± 3 kJ/mol
→ N=C(Cl)C(C(=O)O)N(N)P: activation energy 261 ± 3 kJ/mol, ΔE = 26 ± 3 kJ/mol

BC(C)(C)[C@@]1(O)OBC[C@H]1C
→ BC(C)(C)C(=O)C(C)CBO: activation energy 206 ± 3 kJ/mol, ΔE = 3 ± 3 kJ/mol
→ BC(C)(C)C(=O)OBCCC: activation energy 345 ± 3 kJ/mol, ΔE = -9 ± 3 kJ/mol

CC1(Cl)CC=N1
→ C=C/N=C(\C)Cl: activation energy 143 ± 2 kJ/mol, ΔE = -24 ± 2 kJ/mol
→ CC1=NC(Cl)C1: activation energy 202 ± 2 kJ/mol, ΔE = -12 ± 2 kJ/mol
→ C=C1CC=N1.Cl: activation energy 238 ± 2 kJ/mol, ΔE = 92 ± 2 kJ/mol
→ [C-]#[N+]C(C)(C)Cl: activation energy 318 ± 2 kJ/mol, ΔE = -20 ± 2 kJ/mol
→ C[C@@]1(Cl)[C@H]2CN21: activation energy 350 ± 9 kJ/mol, ΔE = 89 ± 2 kJ/mol

COC(CCN)O[SiH3]
→ CO[SiH3].NCCC=O: activation energy 131 ± 2 kJ/mol, ΔE = 50 ± 2 kJ/mol
→ CO/C=C\CN.O[SiH3]: activation energy 243 ± 2 kJ/mol, ΔE = 86 ± 2 kJ/mol
→ C=CC(OC)O[SiH3].N: activation energy 280 ± 2 kJ/mol, ΔE = 74 ± 2 kJ/mol
→ COCCCN.O=[SiH2]: activation energy 289 ± 2 kJ/mol, ΔE = 142 ± 2 kJ/mol
→ COCC(CN)O[SiH3]: activation energy 387 ± 2 kJ/mol, ΔE = 19 ± 2 kJ/mol